Calculated reactions and barriers (gas phase, electronic energies; relative to separate molecules; machine-learned potential)

CC(=O)C(=[O:3])[PH2:4].PC(S)/[CH:1]=[CH:2]\Br → CC(=O)C([O:3][C@H:1]([C@@H](P)S)[CH2:2]Br)=[PH:4] (addition): broken P4–H5; formed C1–O3, C2–H5; barrier 139 ± 4 kJ/mol, ΔE -61 ± 4 kJ/mol

O=C(P)C([CH3:3])=[O:4].PC(S)/[CH:1]=[CH:2]\Br → O=C(P)C(=[CH2:3])[O:4][C@H:1]([C@@H](P)S)[CH2:2]Br (addition): broken C3–H5; formed C1–O4, C2–H5; barrier 170 ± 4 kJ/mol, ΔE -28 ± 4 kJ/mol

O=C(P)C([CH3:3])=[O:4].PC(S)/[CH:1]=[CH:2]\Br → O=C(P)C(=[CH2:3])[O:4][C@H:2](Br)[CH2:1][C@@H](P)S (addition): broken C3–H5; formed C1–H5, C2–O4; barrier 178 ± 4 kJ/mol, ΔE -22 ± 4 kJ/mol

CC(=O)C(=O)[PH2:3].PC(S)/[CH:1]=[CH:2]\Br → CC(=O)C(=O)[PH:3][C@@H:1]([C@@H](P)S)[CH2:2]Br (addition): broken P3–H4; formed C1–P3, C2–H4; barrier 182 ± 9 kJ/mol, ΔE -105 ± 4 kJ/mol

OC1C(=[CH2:3])N=[CH:4]1.OC1C[C:2]1=[NH:1] → O[C@@H]1C[C@:2]12[NH:1][C@H:4]1N=C([C@@H]1O)[CH2:3]2 ([4+2] cycloaddition): formed N1–C4, C2–C3; barrier 88 ± 3 kJ/mol, ΔE -51 ± 3 kJ/mol

OC1C(=[CH2:3])N=[CH:4]1.OC1C[C:2]1=[NH:1] → O[C@@H]1C[C@:2]12[NH:1][CH2:3]C1=N[C@H:4]2[C@H]1O ([4+2] cycloaddition): formed N1–C3, C2–C4; barrier 123 ± 3 kJ/mol, ΔE -33 ± 3 kJ/mol

OC1C(=[NH:1])[CH2:2]1.OC1C=N[C:4]1=[CH2:3] → O[C@@H]1C=N[C@@:4]1([NH:1]C1=[CH:2][C@H]1O)[CH3:3] (addition): broken C2–H5; formed N1–C4, H5–C3; barrier 204 ± 3 kJ/mol, ΔE -91 ± 3 kJ/mol

N=C1CC1[OH:1].OC1C=N[C:3]1=[CH2:2] → N=C1C[C@H]1[O:1][CH2:2][C@H:3]1N=C[C@H]1O (addition): broken O1–H4; formed O1–C2, H4–C3; barrier 242 ± 3 kJ/mol, ΔE -68 ± 3 kJ/mol

N=C1CC1[OH:1].OC1C(=[CH2:2])N=[CH:3]1 → N=C1C[C@H]1[O:1][CH2:2]C1=N[CH2:3][C@H]1O (addition): broken O1–H4; formed O1–C2, H4–C3; barrier 316 ± 3 kJ/mol, ΔE -75 ± 3 kJ/mol